Isomers by computed energy, kcal/mol (electronic energies, gas phase; best shapes found; machine-learned potential)

CCC(CO)C(=O)CN < CC[C@H]1CO[C@]1(O)CN < CC/C(CO)=C(\O)CN < CCC(C=O)COCN < CC[C@H]1CO[C@@]1(O)CN < CCC(CO)/C(O)=C\N
0.0, 10.2 ± 0.6, 10.4 ± 0.6, 11.2 ± 0.6, 11.6 ± 0.6, 11.9 ± 0.6

C=C/C=C(\O)C=O < C/C=C/C(=O)C=O < C=C(C)C(=O)C=O < O=CC1=CCCO1 < O=C=CCCC=O < C=CCC(=O)C=O < O=CC(=O)C1CC1 < O=C1[C@H](O)[C@@H]2C[C@H]12 < O=CC(O)=C1CC1 < O=C[C@]1(O)[C@H]2C[C@H]21
0.0, 1.2 ± 0.3, 2.6 ± 0.3, 3.3 ± 0.3, 4.6 ± 0.3, 6.2 ± 0.3, 7.8 ± 0.3, 19.7 ± 0.3, 21.9 ± 0.3, 34.6 ± 0.3

CC1CNCC(=O)O1 < C/C=C/NCC(=O)O < C=CCNCC(=O)O < CC(=O)CNCC=O < CC1CNC=C(O)O1 < C[C@H]1CN2C[C@]2(O)O1 < CC(O)CNC=C=O
0.0, 1.6 ± 0.6, 8.3 ± 0.6, 16.3 ± 0.6, 18.6 ± 0.6, 30.7 ± 0.6, 33.4 ± 0.6

C=CCC(=O)C(=C)C < C=CCC(=O)C1CC1 < C1=CC(C2CC2)OC1 < C=C/C=C(/O)C1CC1
0.0, 6.5 ± 0.3, 14.8 ± 0.3, 16.3 ± 0.3

CC1(Cl)C=COCC1 < C[C@]1(Cl)CC[C@@H]1C=O < C[C@]1(Cl)CC[C@H]1C=O < C=CC(C)(Cl)CC=O < C=CC(C)(Cl)/C=C\O
0.0, 8.9 ± 0.6, 9.2 ± 0.6, 9.7 ± 0.6, 17.7 ± 0.6

O=C(CO)C1CC1 < C=C/C=C(\O)CO < CCC1OCC1=O < O/C=C(/O)C1CC1 < OC1(C2CC2)CO1
0.0, 6.5 ± 0.3, 7.6 ± 0.3, 17.4 ± 0.3, 22.9 ± 0.3